Calculated barriers (gas phase, electronic energies)

reactant: CBO/C=C/C[SiH3]
product: C=CC([SiH3])OBC
barrier: 52.6 ± 0.5 kcal/mol

reactant: CBO/C=C/C[SiH3]
product: CBOCC1C[SiH2]1
barrier: 58.1 ± 0.5 kcal/mol

reactant: CBO/C=C/C[SiH3]
product: [SiH3]CC1CBOC1
barrier: 69.1 ± 2.1 kcal/mol

reactant: CBO/C=C/C[SiH3]
product: C=[BH-]/[O+]=C/CC[SiH3]
barrier: 71.2 ± 0.5 kcal/mol

reactant: OCC1=CC(O)C1
product: C=C(/C=C/O)CO
barrier: 27.7 ± 0.3 kcal/mol

reactant: OCC1=CC(O)C1
product: C=C(CO)CC=O
barrier: 70.4 ± 0.3 kcal/mol

reactant: OCC1=CC(O)C1
product: O.O/C=C1\C=CC1
barrier: 76.6 ± 0.3 kcal/mol

reactant: OCC1=CC(O)C1
product: C/C(=C\C=O)CO
barrier: 77.3 ± 0.3 kcal/mol

reactant: OCC1=CC(O)C1
product: OC[C@@H]1C[C@H]2O[C@@H]12
barrier: 80.5 ± 0.3 kcal/mol

reactant: CC(Cl)(CC1CC1)SF
product: C[C-](CC1CC1)[S+](F)Cl
barrier: 40.3 ± 0.6 kcal/mol

reactant: CC(Cl)(CC1CC1)SF
product: C/C(=C\C1CC1)SF.Cl
barrier: 40.9 ± 0.7 kcal/mol

reactant: CC(Cl)(CC1CC1)SF
product: C=C(CC1CC1)SF.Cl
barrier: 42.0 ± 0.7 kcal/mol

reactant: CC(Cl)(CC1CC1)SF
product: C/C(Cl)=C\C1CC1.FS
barrier: 55.2 ± 0.6 kcal/mol

reactant: CC(Cl)(CC1CC1)SF
product: C=C(Cl)CC1CC1.FS
barrier: 69.3 ± 2.1 kcal/mol

reactant: CC(Cl)(CC1CC1)SF
product: CC(=S)Cl.FCC1CC1
barrier: 79.4 ± 0.6 kcal/mol

reactant: CC(Cl)(CC1CC1)SF
product: C[C@@]1(Cl)C[C@@H](CCF)S1
barrier: 86.6 ± 2.1 kcal/mol

reactant: CC(Cl)(CC1CC1)SF
product: CF.S=C(Cl)CC1CC1
barrier: 89.6 ± 0.7 kcal/mol